Calculated start, saddle point and product (gas phase, no zero-point energy; machine-learned potential, ±0.5 kcal/mol)

[BH3-][O+](C)CC(C)=O → BOCC(C)=O.C (loss of methane)

18
reactant, positions in Å
C -0.159 -0.355 -0.996
O 0.208 0.673 -0.065
C 0.782 1.819 -0.713
C -0.211 -1.717 -0.324
C 0.652 -1.945 0.879
O -0.885 -2.575 -0.842
H -1.125 -0.121 -1.440
H 0.609 -0.397 -1.771
H 0.069 2.228 -1.426
H 0.984 2.540 0.068
H 1.701 1.511 -1.207
H 1.688 -1.693 0.643
H 0.338 -1.291 1.692
H 0.579 -2.986 1.178
B -1.057 1.102 0.895
H -1.509 0.045 1.242
H -1.772 1.722 0.145
H -0.534 1.749 1.760

18
transition state, 62.2 kcal/mol above the reactant
C -0.059 -0.444 -0.979
O 0.549 0.436 -0.066
C 0.319 2.321 -0.668
C -0.237 -1.850 -0.410
C 0.543 -2.208 0.819
O -0.957 -2.625 -0.996
H -1.049 -0.087 -1.284
H 0.576 -0.536 -1.865
H -0.119 2.047 -1.615
H -0.090 3.212 -0.220
H 1.395 2.263 -0.609
H 1.606 -2.044 0.640
H 0.253 -1.551 1.638
H 0.356 -3.246 1.076
B -0.456 1.023 0.935
H -1.251 0.217 1.364
H -1.175 1.745 0.186
H 0.151 1.630 1.773

18
product, -38.8 kcal/mol relative to the reactant
C -0.213 -0.647 -0.296
O 0.533 0.099 0.652
C -0.495 2.811 -1.477
C 0.130 -2.127 -0.262
C 1.016 -2.629 0.841
O -0.335 -2.842 -1.120
H -1.285 -0.540 -0.120
H 0.012 -0.275 -1.294
H -0.873 2.366 -2.393
H -0.367 3.879 -1.621
H 0.463 2.364 -1.223
H 1.965 -2.096 0.824
H 0.559 -2.420 1.808
H 1.170 -3.696 0.720
B -0.074 0.913 1.533
H -1.268 0.991 1.547
H -1.205 2.638 -0.672
H 0.628 1.515 2.278

Changing bonds at start, saddle and product (Å; atoms numbered as listed): O2–C3 1.44, 1.99, 3.60; B15–H17 1.21, 1.26, 3.02; C3–H17 2.70, 1.82, 1.09